Easiest reactions found, calculated (electronic energies, gas phase; reactants and products apart; closed-shell steps only; from a machine-learned potential)

Reactions of ClC1C=CC=C1.O=C1NC1CF
- FC[C@H]1N[C@@]12O[C@@H]1C=C[C@H]2[C@@H]1Cl: ΔE -70 ± 4 kJ/mol   activation energy 96 ± 4 kJ/mol
- FC[C@H]1N=C1O[C@H]1C=C[C@@H](Cl)C1: ΔE -36 ± 4 kJ/mol   activation energy 139 ± 4 kJ/mol
- O=C1[C@H](CF)N1[C@H]1C=CC[C@H]1Cl: ΔE -82 ± 4 kJ/mol   activation energy 169 ± 4 kJ/mol
- O=C1[C@H](CF)N1[C@@H]1C=CC[C@H]1Cl: ΔE -86 ± 4 kJ/mol   activation energy 178 ± 4 kJ/mol
- O=C1N[C@]1(CF)[C@H]1C=CC[C@@H]1Cl: ΔE -109 ± 4 kJ/mol   activation energy 208 ± 4 kJ/mol

Reactions of C[C@H]1C(F)=C(F)[C@@H]1C
- C/C=C(F)/C(F)=C/C: ΔE -53 ± 2 kJ/mol   activation energy 135 ± 2 kJ/mol
- C/C=C(F)\C(F)=C/C: ΔE -33 ± 2 kJ/mol   activation energy 175 ± 2 kJ/mol
- C[C@H]1C(=C(F)F)[C@@H]1C: ΔE 35 ± 2 kJ/mol   activation energy 466 ± 2 kJ/mol

Reactions of C=C=CC(=C=S)N=O
- C=C1C=C(C#[S+])[N-]O1: ΔE -32 ± 9 kJ/mol   activation energy 91 ± 9 kJ/mol
- C=C1C=C(N=O)C1=S: ΔE -16 ± 9 kJ/mol   activation energy 116 ± 2 kJ/mol
- C=C=C=C(C#[S+])[N-]O: ΔE 115 ± 2 kJ/mol   activation energy 144 ± 2 kJ/mol
- C#C/C=C(\C=S)N=O: ΔE 12 ± 9 kJ/mol   activation energy 220 ± 2 kJ/mol

Reactions of CCC1(C(C)(C)N)OCCO1
- CCC1(OCCO)NC1(C)C: ΔE 96 ± 3 kJ/mol   activation energy 296 ± 3 kJ/mol
- C=C(C)C1(CC)OCCO1.N: ΔE 70 ± 3 kJ/mol   activation energy 311 ± 3 kJ/mol
- C.CCC1(C(C)=N)OCCO1: ΔE 57 ± 3 kJ/mol   activation energy 354 ± 9 kJ/mol
- CC=O.CCC(=O)C(C)(C)N: ΔE 21 ± 3 kJ/mol   activation energy 357 ± 3 kJ/mol

Reactions of CN/C(OC#N)=C(/F)N=S
- C/N=C(OC#N)/C(F)=N\S: ΔE -53 ± 3 kJ/mol   activation energy 5 ± 3 kJ/mol
- CN=C=C(F)N=S.N=C=O: ΔE 31 ± 9 kJ/mol   activation energy 163 ± 9 kJ/mol
- C/[NH+]=c1\c([O-])nsnc1F: ΔE -199 ± 3 kJ/mol   activation energy 194 ± 3 kJ/mol

Reactions of CN[C@]12CO[C@H](OC[SiH2]1)O2
- C/N=C1\COC(O)OC[SiH2]1: ΔE 31 ± 3 kJ/mol   activation energy 219 ± 3 kJ/mol
- C[NH2+][C@]12CO[C@H](OC[SiH-]1)O2: ΔE 207 ± 3 kJ/mol   activation energy 267 ± 3 kJ/mol
- C/N=C1\COC(OC[SiH3])O1: ΔE 45 ± 3 kJ/mol   activation energy 281 ± 3 kJ/mol
- C/N=C1/COC(OC[SiH3])O1: ΔE 34 ± 3 kJ/mol   activation energy 339 ± 9 kJ/mol
- C/N=C1/OC(OC)OC[SiH2]1: ΔE 43 ± 3 kJ/mol   activation energy 426 ± 3 kJ/mol

Reactions of S=CCCC1=CC1
- C=CSC1CC1=C: ΔE -45 ± 2 kJ/mol   activation energy 113 ± 2 kJ/mol
- SC1CCC12C=C2: ΔE 15 ± 2 kJ/mol   activation energy 136 ± 2 kJ/mol

Reactions of CC/N=C/NP.CC=C=C(C)Cl
- C=C/C(=C(\C)Cl)C(NP)NCC: ΔE -92 ± 4 kJ/mol   activation energy 133 ± 4 kJ/mol